Calculated start, saddle point and product (gas phase, no zero-point energy; from a machine-learned potential, ±0.03 eV)

CCC(O)(O)CNC → CCC(=O)CNC.O (loss of water)

21
reactant, positions in Å
C 1.232 1.681 -1.600
C 1.522 0.237 -1.216
C 0.853 -0.208 0.073
O 1.255 -1.527 0.309
O 1.239 0.620 1.165
C -0.666 -0.134 0.038
N -1.185 -0.790 1.229
C -2.631 -0.944 1.194
H 0.181 1.829 -1.842
H 1.489 2.354 -0.784
H 1.814 1.967 -2.474
H 1.209 -0.446 -2.008
H 2.595 0.088 -1.082
H 0.582 -1.886 0.908
H 2.139 0.365 1.388
H -0.986 0.910 -0.049
H -1.019 -0.678 -0.839
H -0.915 -0.235 2.031
H -2.975 -1.375 2.132
H -2.898 -1.629 0.391
H -3.164 -0.000 1.028

21
transition state, 1.88 eV above the reactant
C 1.233 1.743 -1.714
C 1.513 0.318 -1.252
C 0.831 0.047 0.068
O 1.365 -1.418 0.551
O 1.303 0.679 1.138
C -0.683 -0.107 0.014
N -1.119 -0.752 1.243
C -2.560 -0.956 1.294
H 0.179 1.891 -1.946
H 1.515 2.449 -0.935
H 1.804 1.972 -2.612
H 1.186 -0.408 -1.998
H 2.581 0.181 -1.090
H 0.552 -1.770 0.975
H 1.696 -0.605 1.292
H -1.113 0.892 -0.125
H -0.978 -0.728 -0.834
H -0.822 -0.157 2.009
H -2.832 -1.391 2.252
H -2.853 -1.654 0.510
H -3.128 -0.029 1.154

21
product, 0.19 eV relative to the reactant
C 0.967 2.270 -1.733
C 1.451 0.890 -1.279
C 0.794 0.510 0.023
O 1.059 -2.694 0.807
O 1.275 0.809 1.096
C -0.547 -0.188 -0.053
N -0.939 -0.689 1.244
C -2.348 -1.040 1.319
H -0.105 2.272 -1.920
H 1.185 3.016 -0.970
H 1.467 2.564 -2.652
H 1.231 0.142 -2.040
H 2.525 0.909 -1.107
H 0.392 -2.096 1.188
H 1.841 -2.557 1.341
H -1.262 0.539 -0.473
H -0.479 -1.012 -0.764
H -0.689 -0.003 1.944
H -2.584 -1.369 2.328
H -2.550 -1.869 0.642
H -3.014 -0.211 1.053

Changing bonds at start, saddle and product (Å; atoms numbered as listed): C3-O4 1.40, 1.63, 3.31; O5-H15 0.96, 1.35, 3.42; O4-H15 2.35, 1.15, 0.96


CNC1(CS)NCCC1=S → CN/C(C[S-])=[NH+]\CCC=S

22
reactant, positions in Å
C -1.271 -2.094 0.205
N -0.764 -1.082 -0.708
C -0.362 0.228 -0.191
C -1.613 1.002 0.189
S -1.324 2.715 0.701
N 0.385 0.887 -1.251
C 1.771 0.411 -1.146
C 2.027 0.146 0.345
C 0.647 0.044 0.945
S 0.299 -0.228 2.504
H -0.578 -2.391 0.997
H -1.521 -2.973 -0.386
H -2.186 -1.744 0.679
H -0.033 -1.451 -1.300
H -2.145 0.483 0.982
H -2.252 1.051 -0.691
H -0.768 2.427 1.883
H 0.358 1.883 -1.069
H 1.889 -0.502 -1.731
H 2.446 1.152 -1.568
H 2.532 0.991 0.815
H 2.620 -0.743 0.556

22
transition state, 1.94 eV above the reactant
C -1.448 -2.022 0.182
N -0.686 -1.122 -0.653
C -0.520 0.199 -0.394
C -1.696 1.009 0.110
S -1.104 2.548 0.821
N 0.359 0.846 -1.251
C 1.746 0.419 -1.023
C 2.030 0.465 0.489
C 0.723 0.289 1.223
S 0.537 -0.613 2.575
H -1.070 -2.023 1.209
H -1.364 -3.022 -0.232
H -2.499 -1.743 0.196
H -0.020 -1.531 -1.284
H -2.255 0.427 0.841
H -2.335 1.216 -0.749
H 0.033 1.379 1.218
H 0.266 1.844 -1.068
H 1.883 -0.593 -1.405
H 2.403 1.069 -1.594
H 2.415 1.452 0.758
H 2.765 -0.277 0.794

22
product, 0.57 eV relative to the reactant
C -2.207 -1.744 -0.353
N -0.921 -1.077 -0.457
C -0.798 0.250 -0.468
C -2.010 1.152 -0.514
S -1.577 2.901 -0.514
N 0.348 0.866 -0.456
C 1.682 0.322 -0.541
C 2.491 0.630 0.709
C 2.197 -0.201 1.918
S 1.346 -1.574 1.985
H -2.637 -1.648 0.645
H -2.063 -2.797 -0.578
H -2.902 -1.329 -1.076
H -0.113 -1.604 -0.164
H -2.639 0.881 0.338
H -2.569 0.874 -1.414
H 2.649 0.168 2.835
H 0.136 1.917 -0.488
H 1.651 -0.751 -0.724
H 2.171 0.787 -1.398
H 2.363 1.682 0.978
H 3.559 0.506 0.498

Changing bonds at start, saddle and product (Å; atoms numbered as listed): C3-C9 1.53, 2.04, 3.86; S5-H17 1.34, 1.68, 6.05; C9-H17 2.93, 1.29, 1.09


CC(=O)/C=C\NC(C)=O.[C-]#N → C#N.C=C([O-])/C=C\NC(C)=O (hydrogen transfer between molecules)

20
reactant, positions in Å
C -0.932 -0.109 -0.502
C -0.417 1.036 -0.016
C 0.949 1.130 0.517
O 1.708 0.157 0.572
C 1.382 2.483 0.987
N -0.221 -1.295 -0.547
C -0.734 -2.469 -1.013
C 0.205 -3.648 -0.911
O -1.855 -2.580 -1.477
H -1.942 -0.174 -0.878
H -1.038 1.923 0.029
H 0.592 2.957 1.577
H 2.322 2.403 1.525
H 1.507 3.127 0.114
H 0.715 -1.232 -0.158
H -0.297 -4.439 -0.358
H 1.142 -3.398 -0.418
H 0.412 -4.019 -1.913
C -2.146 3.879 0.804
N -1.343 4.216 1.596

20
transition state, 0.60 eV above the reactant
C -1.001 0.009 -0.885
C -0.403 1.133 -0.458
C 0.921 1.159 0.223
O 1.487 0.075 0.511
C 1.398 2.445 0.594
N -0.417 -1.238 -0.715
C -0.951 -2.386 -1.196
C -0.128 -3.624 -0.930
O -2.009 -2.442 -1.810
H -1.959 -0.002 -1.384
H -0.911 2.074 -0.608
H 0.640 2.795 1.743
H 2.436 2.481 0.911
H 1.082 3.265 -0.046
H 0.468 -1.184 -0.200
H -0.753 -4.356 -0.422
H 0.756 -3.419 -0.332
H 0.172 -4.048 -1.886
C -0.094 3.324 2.807
N -0.727 3.888 3.608

20
product, -0.10 eV relative to the reactant
C -1.093 0.494 -1.329
C -0.425 1.598 -0.951
C 0.713 1.619 -0.003
O 1.085 0.482 0.535
C 1.296 2.827 0.249
N -0.743 -0.762 -0.837
C -1.369 -1.903 -1.180
C -0.801 -3.149 -0.540
O -2.323 -1.965 -1.951
H -1.921 0.503 -2.021
H -0.736 2.545 -1.373
H 1.494 0.643 2.091
H 2.141 2.904 0.918
H 0.918 3.726 -0.216
H 0.050 -0.696 -0.181
H -1.589 -3.643 0.025
H 0.040 -2.935 0.116
H -0.483 -3.828 -1.329
C 1.745 0.715 3.191
N 2.010 0.776 4.316

Bond lengths, start to saddle to product (Å; atoms in order): C5-H12 1.09, 1.42, 2.86; H12-C19 2.99, 1.40, 1.13